Hydrogen shift, carried by another molecule, calculated (gas phase, no zero-point energy; reactants and products apart; closed-shell steps only; from a machine-learned potential, ±0.8 kcal/mol)

reaction energy, barrier in kcal/mol
CC(N)C(O)=S.OCCC#CF → CC(N)C(=O)S.OCCC#CF: -2, 42
CCC1(S)CO1.NC(=O)ONO → CCC1(S)CO1.N=C(O)ONO: 19, 38
Cn1onc(N)c1=N.[c-]1nsc[nH+]1 → Cn1onc(N)c1=N.c1ncsn1: -46, 2
C=C=NC(N)N.COC[SiH3] → C#CNC(N)N.COC[SiH3]: 14, 65
C=C=C(N)N.CN1CC(O)=N1 → C=C=C(N)N.CN1CC(=O)N1: -12, 9